Isomers by computed energy, kcal/mol (gas phase, no zero-point energy; best shapes found; ±0.4 kcal/mol)

| isomer | energy |
|---|---|
| Cn1cnnc1 | 0.0 |
| CC1N=CN=N1 | 14.6 |
| Cn1[c-][nH+]nc1 | 18.9 |
| [C-]#[N+]/N=C\NC | 39.1 |
| C1=NNC2CN12 | 40.1 |

| isomer | energy |
|---|---|
| CC[C@@H](OC)C1=N[C@H](C)CS1 | 0.0 |
| C=CCNC(=S)C(CC)OC | 12.3 |
| C=CCSC(=N)C(CC)OC | 19.4 |
| C=CCS/C(N)=C(/CC)OC | 29.9 |